Calculated start, saddle point and product (gas phase, electronic energies; from a machine-learned potential, ±0.6 kcal/mol)

COCOCC(N)=O.[Cl-] → CO.N=C([O-])COCCl

18
reactant, positions in Å
C -1.52 -1.20 1.38
O -1.07 -0.86 0.07
C 0.23 -1.37 -0.18
O 0.82 -0.64 -1.20
C 1.41 0.59 -0.80
C 0.62 1.81 -1.22
N -0.72 1.65 -1.27
O 1.18 2.87 -1.49
H -0.80 -0.87 2.13
H -2.48 -0.70 1.52
H -1.68 -2.28 1.46
H 0.14 -2.40 -0.55
H 0.82 -1.32 0.74
H 2.39 0.67 -1.28
H 1.55 0.62 0.29
H -1.13 0.82 -0.86
H -1.27 2.49 -1.38
Cl 1.58 -0.12 2.78

18
transition state, 39 kcal/mol above the reactant
C -2.10 -0.69 0.93
O -1.47 -0.84 -0.29
C 0.63 -1.35 0.17
O 1.17 -0.71 -0.84
C 1.70 0.59 -0.55
C 0.76 1.74 -0.88
N -0.53 1.43 -1.01
O 1.26 2.86 -1.01
H -1.81 0.24 1.46
H -3.20 -0.66 0.84
H -1.88 -1.52 1.62
H 0.25 -2.32 -0.05
H 0.39 -0.83 1.08
H 2.59 0.71 -1.14
H 1.97 0.64 0.51
H -0.97 0.46 -0.76
H -1.12 2.23 -1.19
Cl 2.44 -2.22 1.26

18
product, +24 kcal/mol relative to the reactant
C -2.49 -0.81 0.48
O -1.89 -0.85 -0.78
C 0.91 -1.20 0.47
O 1.50 -0.76 -0.66
C 1.99 0.59 -0.58
C 0.94 1.71 -0.57
N -0.33 1.35 -0.60
O 1.45 2.85 -0.54
H -2.23 0.11 1.02
H -3.58 -0.86 0.40
H -2.16 -1.65 1.11
H 0.32 -2.07 0.26
H 0.36 -0.43 1.01
H 2.61 0.72 -1.46
H 2.61 0.70 0.30
H -1.25 -0.08 -0.82
H -0.87 2.21 -0.60
Cl 2.18 -1.79 1.72

Bond lengths, start to saddle to product (Å; atoms in order): O2–C3 1.42, 2.20, 3.09; N7–H16 1.01, 1.10, 1.71; O2–H16 1.93, 1.46, 1.00; C3–Cl18 3.48, 2.29, 1.87


CC(=O)/C=C/C(S)C=O → C/C(O)=C/[C@@H]1S[C@H]1C=O

17
reactant, positions in Å
C -0.56 0.23 0.45
C 0.50 -0.16 -0.27
C 0.52 -0.23 -1.76
C 0.97 -1.59 -2.25
O 0.33 -2.27 -3.01
C -0.48 0.28 1.93
C -1.73 0.74 2.64
O 0.52 -0.03 2.53
S 1.67 1.01 -2.46
H -1.48 0.52 -0.04
H 1.41 -0.44 0.26
H -0.45 -0.01 -2.19
H 1.96 -1.91 -1.88
H -2.55 0.06 2.43
H -2.02 1.73 2.28
H -1.55 0.78 3.71
H 2.68 0.76 -1.61

17
transition state, 33 kcal/mol above the reactant
C -0.86 -0.14 0.45
C 0.07 -0.82 -0.30
C 0.22 -0.76 -1.75
C 0.94 -1.91 -2.39
O 0.64 -2.36 -3.47
C -0.28 0.70 1.45
C -1.09 1.44 2.46
O 0.96 0.92 1.37
S 1.44 0.62 -1.49
H -1.85 0.09 0.08
H 0.92 -1.24 0.23
H -0.65 -0.44 -2.31
H 1.79 -2.31 -1.81
H -2.13 1.14 2.44
H -1.01 2.51 2.27
H -0.68 1.25 3.45
H 1.29 0.80 0.10

17
product, +3 kcal/mol relative to the reactant
C -0.56 0.06 0.40
C 0.47 -0.56 -0.46
C 0.20 -0.79 -1.89
C 0.75 -2.03 -2.52
O 0.21 -2.60 -3.44
C -0.25 0.83 1.44
C -1.24 1.46 2.37
O 1.03 1.15 1.78
S 1.46 0.49 -1.61
H -1.60 -0.12 0.17
H 1.11 -1.31 0.01
H -0.74 -0.44 -2.29
H 1.70 -2.38 -2.08
H -2.25 1.16 2.10
H -1.16 2.54 2.32
H -1.03 1.15 3.39
H 1.62 0.86 1.08

Changing bonds at start, saddle and product (Å; atoms numbered as listed): S9–H17 1.34, 1.60, 2.72; C2–S9 2.74, 2.32, 1.84; O8–H17 4.73, 1.33, 0.96